Retro-[2+2] cycloaddition, calculated barrier and reaction energy (gas phase, no zero-point energy; products apart; closed-shell steps only; from a machine-learned potential)

(barrier, reaction energy; kcal/mol)
O=C1SC(Cl)=C1C1(Cl)CN1 | ClC#CC1(Cl)CN1.O=C=S | 63 ± 1 | 15 ± 1
CNC1(F)CCO1 | C=C(F)NC.C=O | 44 ± 1 | 20 ± 1
N#COC1NOC1=O | N#COC=N.O=C=O | 32 ± 1 | -65 ± 1
C/N=C1/[C@H]2OC(=O)[C@@]12N | C/N=C1C=C/1N.O=C=O | 44 ± 1 | -19 ± 1
O=C(Cl)OC1(Cl)CCO1 | C=C(Cl)OC(=O)Cl.C=O | 70 ± 1 | 21 ± 1
CC1(N)OCN1SN | C/C(N)=N\SN.C=O | 33 ± 1 | 3 ± 1
CN(N)C1CCN1 | C=CN(C)N.C=N | 51 ± 1 | 13 ± 1
C[C@H]1C[C@@](N)(C[SiH3])O1 | C=CC.NC(=O)C[SiH3] | 56 ± 1 | -5 ± 1
C=CC1=NC(CN)C1 | C=CC#N.C=CCN | 58 ± 2 | 5 ± 1
CCN1C(NP)OC1(C)C | CC(C)=O.CC/N=C\NP | 34 ± 1 | 4 ± 1
O=C(Cl)OC1(Cl)CCO1 | C=C.O=C(Cl)OC(=O)Cl | 57 ± 1 | 6 ± 1
CCN1C(NP)OC1(C)C | CCN=C(C)C.O=CNP | 39 ± 1 | -6 ± 1